Lowest calculated barriers found (electronic energies, gas phase; reactants and products apart; from a machine-learned potential)

# CC[C@@]1(C)CO[C@H]1O
- CCC(C)(C=O)CO: ΔE -12.0 ± 0.3 kcal/mol, activation energy 40.2 ± 0.3 kcal/mol
- C=C(C)CC.O=CO: ΔE -8.7 ± 0.3 kcal/mol, activation energy 52.6 ± 0.3 kcal/mol
- C=O.CC/C(C)=C\O: ΔE 16.9 ± 0.3 kcal/mol, activation energy 59.5 ± 0.3 kcal/mol


# C[C@@H]1CC[C@@]1(CC#N)C(=N)F
- C[C@@H]1CC[C@]1(C#N)CC#N.F: ΔE 5.6 ± 0.8 kcal/mol, activation energy 50.7 ± 0.8 kcal/mol
- C[C@@H]1CC[C@]12C=C=N[C@@]2(N)F: ΔE 73.9 ± 2.1 kcal/mol, activation energy 79.5 ± 0.8 kcal/mol


# CC1=NC(CC#N)=C(C)C1
- CC1=CC(C)N=C1CC#N: ΔE 0.1 ± 0.7 kcal/mol, activation energy 29.3 ± 0.7 kcal/mol


# C[C@@H]1CON[C@@H]1Br
- Br.CC1C=NOC1: ΔE 6.1 ± 0.5 kcal/mol, activation energy 19.4 ± 0.5 kcal/mol
- CC1(Br)CNOC1: ΔE 0.1 ± 0.5 kcal/mol, activation energy 59.7 ± 0.5 kcal/mol
- C/C=C(/N)Br.C=O: ΔE -5.2 ± 0.5 kcal/mol, activation energy 67.6 ± 0.5 kcal/mol
- C/C(=C/NO)CBr: ΔE 7.1 ± 0.5 kcal/mol, activation energy 81.2 ± 0.5 kcal/mol


# CCNOC#CBr
- CC=N.O=C=CBr: ΔE -56.7 ± 0.5 kcal/mol, activation energy 15.1 ± 0.6 kcal/mol
- CNCC(Br)=C=O: ΔE -67.8 ± 0.5 kcal/mol, activation energy 46.9 ± 0.5 kcal/mol


# C[C@@H](N)[C@@](C)(N)O
- CC(=O)C(C)N.N: ΔE 9.9 ± 0.5 kcal/mol, activation energy 42.5 ± 0.5 kcal/mol
- CC(=N)C(C)N.O: ΔE 15.1 ± 0.5 kcal/mol, activation energy 53.6 ± 0.5 kcal/mol


# C=C1C[C@@H]2O[C@H]12.ClC1CC=NS1
- Cl[C@H]1C[C@@H](CC2=C[C@@H]3O[C@H]23)NS1: ΔE -1.0 ± 0.8 kcal/mol, activation energy 39.3 ± 0.8 kcal/mol
- C[C@]1(N2C=C[C@H](Cl)S2)C[C@@H]2O[C@@H]21: ΔE -18.2 ± 0.8 kcal/mol, activation energy 39.4 ± 0.8 kcal/mol


# Fc1c[nH]s/c1=N/[SiH3]
- N=CC1(F)S/C1=N/[SiH3]: ΔE 14.2 ± 0.6 kcal/mol, activation energy 49.8 ± 2.1 kcal/mol
- FC1=C([N-][SiH3])[S+]=NC1: ΔE 42.0 ± 2.1 kcal/mol, activation energy 57.5 ± 0.6 kcal/mol
- Fc1c[n-][sH+]/c1=N/[SiH3]: ΔE 35.5 ± 0.6 kcal/mol, activation energy 57.7 ± 0.6 kcal/mol
- FC1=C(N=[SiH2])SNC1: ΔE 28.7 ± 0.6 kcal/mol, activation energy 83.2 ± 0.6 kcal/mol


# C=C[C@@H](OC(C)=O)[C@H](C)O
- C=C[C@H]1O[C@](C)(O)O[C@H]1C: ΔE 6.0 ± 0.4 kcal/mol, activation energy 44.0 ± 0.4 kcal/mol
- C/C=C\OC(C)=O.CC=O: ΔE 13.6 ± 0.4 kcal/mol, activation energy 45.8 ± 0.4 kcal/mol
- C=C/C=C(/C)O.CC(=O)O: ΔE 6.4 ± 0.4 kcal/mol, activation energy 52.3 ± 0.4 kcal/mol
- C=C[C@@H](O)[C@H](C)OC(C)=O: ΔE -1.2 ± 0.4 kcal/mol, activation energy 58.1 ± 0.4 kcal/mol
- CC(=O)OC1[C@H](C)O[C@H]1C: ΔE 4.3 ± 0.4 kcal/mol, activation energy 69.8 ± 0.4 kcal/mol
- C=C[C@@H](OC(=C)O)[C@H](C)O: ΔE 27.2 ± 0.4 kcal/mol, activation energy 74.4 ± 0.4 kcal/mol


# C[C@@]12C=C(F)O[C@]1(N)C2
- C=C(N)/C(C)=C\C(=O)F: ΔE -22.6 ± 0.6 kcal/mol, activation energy 30.1 ± 0.6 kcal/mol
- CC1(C)C=C(F)OC1=N: ΔE -18.4 ± 0.6 kcal/mol, activation energy 60.0 ± 0.7 kcal/mol
- CC1C=C(F)OC(=N)C1: ΔE -17.9 ± 0.6 kcal/mol, activation energy 66.3 ± 0.6 kcal/mol


# CN[SiH2]C(C#CS)N=S
- CN[SiH2]N(S)C=C=C=S: ΔE -40.3 ± 2.1 kcal/mol, activation energy 26.1 ± 2.1 kcal/mol
- CN[SiH2]/C(C#CS)=N\S: ΔE -15.1 ± 2.1 kcal/mol, activation energy 39.4 ± 2.1 kcal/mol


# C/C(Br)=C1\N=NON(C)O1
- CC(Br)=C=O.CN=O.N#N: ΔE -62.6 ± 0.7 kcal/mol, activation energy 5.8 ± 0.7 kcal/mol